Lowest calculated barriers found (gas phase, no zero-point energy; reactants and products apart; closed-shell steps only; machine-learned potential)

Reactant: FC1=CSCC1.NC1CN1N
Product: C=C/C(F)=C\S.NC1CN1N
Barrier: 2.66 ± 0.09 eV
Reaction energy: +0.63 ± 0.03 eV


Reactant: NC1C=NCC(=S)C1
Product: [NH3+]C1C=NC=C([S-])C1
Barrier: 1.48 ± 0.02 eV
Reaction energy: +1.21 ± 0.03 eV

Reactant: NC1C=NCC(=S)C1
Product: C=C(S)C/N=C\C=N
Barrier: 1.76 ± 0.02 eV
Reaction energy: +0.91 ± 0.02 eV

Reactant: NC1C=NCC(=S)C1
Product: [NH2+]=C1C=NCC([S-])C1
Barrier: 2.09 ± 0.02 eV
Reaction energy: +1.16 ± 0.09 eV

Reactant: NC1C=NCC(=S)C1
Product: NC1C=NC=C(S)C1
Barrier: 2.41 ± 0.03 eV
Reaction energy: -0.01 ± 0.03 eV

Reactant: NC1C=NCC(=S)C1
Product: S[C@]12CN=C[C@H](C1)N2
Barrier: 2.76 ± 0.02 eV
Reaction energy: +0.54 ± 0.02 eV

Reactant: NC1C=NCC(=S)C1
Product: NC12CC(=S)CN1C2
Barrier: 2.79 ± 0.03 eV
Reaction energy: +0.53 ± 0.02 eV

Reactant: NC1C=NCC(=S)C1
Product: CC(=S)C/N=C\C=N
Barrier: 4.29 ± 0.03 eV
Reaction energy: +0.76 ± 0.02 eV